Calculated barriers (gas phase, electronic energies; closed-shell steps only)

Start: CS(=O)(=O)[C@H]1CC[C@@H](CC#N)C1

| product | barrier (eV) |
|---|---|
| C=S(=O)(O)C1CCC(CC#N)C1 | 2.78 ± 0.04 |
| CS(=O)(=O)[C@H]1CC[C@@H](C=C=N)C1 | 4.05 ± 0.04 |
| C=CC(CC#N)CC=S(C)(=O)O | 4.23 ± 0.04 |

---

Start: CC/C=C(/N)OC(=O)Cl

| product | barrier (eV) |
|---|---|
| CCC=C=N.O=C(O)Cl | 1.22 ± 0.03 |
| C/C=C/C(N)=O.O=CCl | 2.08 ± 0.03 |

---

Start: OC1CCCC1

| product | barrier (eV) |
|---|---|
| C1=CCCC1.O | 2.94 ± 0.01 |
| CCCCC=O | 3.62 ± 0.01 |
| O=C1CCCC1.[H][H] | 3.92 ± 0.01 |
| C=CCCC=O.[H][H] | 4.12 ± 0.01 |
| CCCC(C)=O | 4.42 ± 0.01 |
| C1C[C@@H]2C[C@H]12.O | 4.43 ± 0.09 |

---

Start: CC(C)(C)[C@H]1CC[C@H](C(=O)O)C1

| product | barrier (eV) |
|---|---|
| CC(C)(C)C1CCC(=C(O)O)C1 | 3.34 ± 0.02 |